Calculated start, saddle point and product (gas phase, no zero-point energy; ±0.7 kcal/mol)

C=C(F)COC#CC1=CC1 → C=C(F)CC(=C=O)C1=CC1 ([3,3] sigmatropic shift)

Start (Å)
C -0.0 -2.3 1.8
C 1.2 -2.0 1.3
F 1.8 -3.0 0.6
C 2.0 -0.8 1.4
O 2.1 -0.1 0.1
C 1.0 0.4 -0.3
C -0.0 0.8 -0.8
C -1.2 1.4 -1.3
C -2.5 1.5 -1.3
C -1.7 2.4 -2.3
H -0.5 -3.2 1.6
H -0.5 -1.5 2.3
H 1.5 -0.1 2.1
H 3.0 -1.0 1.7
H -3.4 1.3 -1.0
H -1.7 2.2 -3.3
H -1.6 3.5 -2.1

Saddle point (Å), 17.1 kcal/mol above the start
C -0.1 -1.1 1.2
C 1.1 -1.6 1.2
F 1.4 -2.7 0.4
C 2.2 -0.8 1.6
O 2.4 0.5 0.3
C 1.3 0.7 -0.2
C 0.0 0.6 -0.5
C -1.2 0.8 -1.1
C -2.5 0.6 -1.2
C -1.9 1.7 -2.1
H -0.9 -1.7 0.8
H -0.4 -0.3 1.9
H 2.1 -0.1 2.4
H 3.2 -1.2 1.5
H -3.3 0.0 -0.9
H -1.7 1.5 -3.1
H -2.1 2.7 -1.8

Product (Å), -42.1 kcal/mol from the start
C -0.0 -0.8 0.8
C 1.3 -1.4 1.1
F 1.8 -2.1 0.1
C 2.0 -1.2 2.2
O 2.2 1.1 -1.2
C 1.2 0.7 -0.8
C 0.0 0.2 -0.3
C -1.2 0.7 -0.9
C -2.5 0.7 -1.0
C -1.8 1.6 -1.9
H -0.7 -1.6 0.5
H -0.4 -0.4 1.7
H 1.6 -0.6 3.0
H 3.0 -1.7 2.3
H -3.5 0.3 -0.6
H -1.7 1.4 -3.0
H -1.8 2.7 -1.7

Bond lengths, start to saddle to product (Å; atoms in order): C4–O5 1.45, 1.85, 4.14; C1–C7 4.00, 2.39, 1.51


C[C@H]1C[C@H]1SC(C)(C)O → CC(C)=O.C[C@H]1C[C@H]1S (loss of acetone)

Start (Å)
C 0.3 -0.6 -3.0
C 0.3 -1.6 -1.8
C 1.2 -1.3 -0.7
C -0.3 -1.2 -0.5
S -1.1 0.3 -0.3
C -0.3 1.0 1.3
C -0.2 -0.0 2.3
C -1.3 2.1 1.7
O 1.0 1.5 1.0
H 1.1 -0.8 -3.7
H -0.6 -0.7 -3.5
H 0.4 0.4 -2.7
H 0.2 -2.6 -2.1
H 1.8 -0.4 -0.7
H 1.7 -2.1 -0.2
H -0.7 -2.1 0.0
H 0.5 -0.8 2.0
H -1.1 -0.5 2.6
H 0.2 0.5 3.2
H -0.8 2.7 2.5
H -1.4 2.9 0.9
H -2.3 1.8 2.0
H 0.9 2.1 0.3

Saddle point (Å), 47.1 kcal/mol above the start
C 0.5 -0.5 -3.1
C 0.4 -1.5 -2.0
C 1.3 -1.2 -0.8
C -0.2 -1.1 -0.7
S -1.1 0.5 -0.5
C -0.3 1.1 1.6
C -0.2 -0.1 2.5
C -1.3 2.1 2.0
O 0.8 1.5 1.0
H 1.3 -0.8 -3.8
H -0.5 -0.6 -3.7
H 0.6 0.5 -2.8
H 0.3 -2.5 -2.2
H 1.8 -0.2 -0.7
H 1.8 -2.0 -0.2
H -0.7 -1.9 -0.2
H 0.5 -0.9 2.0
H -1.1 -0.5 2.7
H 0.3 0.2 3.4
H -1.0 2.6 2.9
H -1.5 2.8 1.2
H -2.3 1.6 2.2
H 0.2 1.3 -0.1

Product (Å), 7.6 kcal/mol from the start
C 0.1 -0.8 -3.3
C -0.0 -1.6 -2.1
C 0.7 -1.1 -0.8
C -0.8 -1.0 -0.9
S -1.6 0.5 -0.9
C 0.5 1.3 1.9
C 0.5 -0.0 2.6
C -0.6 2.2 2.4
O 1.3 1.7 1.1
H 1.0 -1.1 -3.9
H -0.8 -1.0 -4.0
H 0.1 0.3 -3.1
H -0.1 -2.6 -2.2
H 1.3 -0.2 -0.9
H 1.2 -1.8 -0.2
H -1.3 -1.8 -0.2
H 1.4 -0.6 2.2
H -0.4 -0.6 2.3
H 0.5 0.1 3.7
H -0.6 2.4 3.5
H -0.5 3.2 1.9
H -1.6 1.8 2.1
H -0.6 1.3 -0.6

Changing bonds at start, saddle and product (Å; atoms numbered as listed): S5–C6 1.83, 2.35, 3.62; O9–H23 0.96, 1.27, 2.52; S5–H23 2.75, 1.61, 1.34